Computed reactions, easiest found (gas phase, electronic energies; ±1.5 kJ/mol)

FC/[O+]=C\Cl

| product | reaction energy (kJ/mol) | barrier (kJ/mol) | kind |
|---|---|---|---|
| C=[O+]C(F)Cl | +37 | 191 | [1,3] shift of a group |